Computed reactions, easiest found (gas phase, no zero-point energy; products apart, ions in contact)

Start: NN([SiH3])SC(N)(Cl)SS

| product | reaction energy (kJ/mol) | barrier (kJ/mol) |
|---|---|---|
| NN([SiH3])SC(=[NH2+])SS.[Cl-] | 48 ± 3 | 51 ± 3 |
| Cl.N=C(SS)SN(N)[SiH3] | 40 ± 3 | 89 ± 3 |
| NN([SiH3])C(N)(Cl)SSS | -57 ± 3 | 173 ± 3 |
| N=C(Cl)SS.NN([SiH3])S | 81 ± 3 | 228 ± 9 |